Calculated barriers (gas phase, electronic energies; relative to separate molecules; closed-shell steps only; from a machine-learned potential, ±0.6 kcal/mol)

Reactant: C/C=C/B(N)OCC
Product: C/C=C/B(N)O.C=C
Barrier: 72 kcal/mol

Reactant: C/C=C/B(N)OCC
Product: C=CC.CCOB=N
Barrier: 82 kcal/mol

Reactant: C/C=C/B(N)OCC
Product: CCOB1NC1CC
Barrier: 85 kcal/mol

Reactant: C/C=C/B(N)OCC
Product: C#CC.CC.NB=O
Barrier: 92 kcal/mol

Reactant: C/C=C/B(N)OCC
Product: CCC1CCOB1N
Barrier: 96 kcal/mol

Reactant: C/C=C/B(N)OCC
Product: C[C@H]1CB(N)O[C@H]1C
Barrier: 97 kcal/mol

Reactant: C/C=C/B(N)OCC
Product: CC1CCOB(N)C1
Barrier: 98 kcal/mol

* * *

Reactant: ClC1=NOCCC1Cl
Product: Cl.ClC1=NOCC=C1
Barrier: 62 kcal/mol

Reactant: ClC1=NOCCC1Cl
Product: C=C.O=N/C(Cl)=C\Cl
Barrier: 72 kcal/mol

Reactant: ClC1=NOCCC1Cl
Product: C=CC(Cl)/C(Cl)=N\O
Barrier: 79 kcal/mol

Reactant: ClC1=NOCCC1Cl
Product: N=C(Cl)C(Cl)CC=O
Barrier: 79 kcal/mol

Reactant: ClC1=NOCCC1Cl
Product: C=C[C@H](Cl)[C@@H](Cl)N=O
Barrier: 87 kcal/mol

Reactant: ClC1=NOCCC1Cl
Product: C=C[C@H](Cl)[C@H](Cl)N=O
Barrier: 89 kcal/mol

Reactant: ClC1=NOCCC1Cl
Product: CC/C(Cl)=C(/Cl)N=O
Barrier: 97 kcal/mol

Reactant: ClC1=NOCCC1Cl
Product: Cl.ClC1=C=NOCC1
Barrier: 98 kcal/mol

* * *

Reactant: CC(C)C(=O)S.O=C1C=C1
Product: CC(C)C(=S)OC1CC1=O
Barrier: 27 kcal/mol

Reactant: CC(C)C(=O)S.O=C1C=C1
Product: CC(C)C(O)(S)OC1=C=C1
Barrier: 43 kcal/mol

Reactant: CC(C)C(=O)S.O=C1C=C1
Product: C[C@H](C[C@H]1C=C1O)C(=O)S
Barrier: 73 kcal/mol

* * *

Reactant: CNC1CCCC(=N)C(=S)N1
Product: CNC1CCCC(=N)C(S)=N1
Barrier: 40 kcal/mol

Reactant: CNC1CCCC(=N)C(=S)N1
Product: C/N=C\CCCC(=N)C(N)=S
Barrier: 40 kcal/mol

Reactant: CNC1CCCC(=N)C(=S)N1
Product: CNC(=N)CCCC(=N)C=S
Barrier: 61 kcal/mol

Reactant: CNC1CCCC(=N)C(=S)N1
Product: C=CC(NC)NC(=S)C(=C)N
Barrier: 65 kcal/mol

Reactant: CNC1CCCC(=N)C(=S)N1
Product: CCCC(NC)NC(=S)C#N
Barrier: 104 kcal/mol